Computed reactions, easiest found (gas phase, electronic energies; relative to separate molecules; machine-learned potential)

COC#CC=N.OC12[N+]#S1=C2[S-]

| product | barrier (kJ/mol) | reaction energy (kJ/mol) | kind |
|---|---|---|---|
| COC(=C=C[NH-])[N+]1=C(O)C(=S)S1 | 83 ± 4 | +51 ± 9 |  |